Easiest reactions found, calculated (gas phase, electronic energies; ±0.6 kcal/mol)

product, barrier, reaction energy (kcal/mol)

Start: BC(C)=C=N/C=C1\CO1
BC1(C)C#[N+]C=C([O-])C1	27.2	+0.7  ([1,6] shift of a group)
B=C(C)/C=N/C=C1\CO1	28.9	+18.6  ([1,3] hydrogen shift)
B/C(C)=C1\N=CC12CO2	35.9	0.0  (ring closure (ring of 4))
CC1=C(/N=C\C2CO2)B1	44.2	-14.1
BC(=C)[C]/N=C\C1CO1	59.6	+21.2  ([1,6] hydrogen shift)